Calculated start, saddle point and product (electronic energies, gas phase; ±0.02 eV)

C=CCN(C)F → C=C/C=N/C.F (loss of hydrogen fluoride)

Reactant (Å):
C -1.268 -1.111 1.968
C -0.447 -1.168 0.922
C -0.401 -0.122 -0.143
N 0.946 0.415 -0.313
C 0.985 1.406 -1.373
F 1.680 -0.693 -0.872
H -1.288 -1.895 2.711
H -1.942 -0.276 2.108
H 0.226 -2.006 0.797
H -0.760 -0.522 -1.101
H -1.027 0.726 0.135
H 0.452 2.283 -1.010
H 0.521 1.043 -2.294
H 2.020 1.675 -1.559

Transition state (Å), 1.93 eV above it:
C -1.536 -1.124 1.814
C -0.397 -1.026 1.128
C -0.244 -0.151 -0.052
N 1.028 0.250 -0.374
C 1.111 1.485 -1.112
F 1.028 -0.870 -1.914
H -1.623 -1.787 2.660
H -2.408 -0.544 1.542
H 0.473 -1.610 1.400
H -0.103 -0.839 -1.072
H -1.053 0.549 -0.267
H 1.149 2.259 -0.338
H 0.243 1.658 -1.750
H 2.027 1.508 -1.689

Product (Å), at -2.22 eV:
C -1.792 -1.264 1.532
C -0.657 -1.058 0.857
C -0.437 0.168 0.105
N 0.642 0.373 -0.542
C 0.787 1.621 -1.264
F 2.436 -1.520 -0.425
H -1.958 -2.172 2.091
H -2.580 -0.522 1.536
H 0.141 -1.790 0.842
H 1.815 -0.798 -0.504
H -1.237 0.913 0.115
H 1.666 2.143 -0.889
H -0.089 2.265 -1.164
H 0.958 1.401 -2.316

Changing bonds at start, saddle and product (Å; atoms numbered as listed): C3–H10 1.10, 1.24, 2.53; N4–F6 1.44, 1.90, 2.61; F6–H10 2.46, 1.41, 0.95


CN/C(C)=C(\C)CC#CO → CN[C@@H](C)[C@]1(C)CC1=C=O

Reactant (Å):
C -1.198 -0.264 2.828
N -1.388 -0.675 1.445
C -0.267 -0.709 0.595
C 0.941 -1.336 1.224
C -0.339 -0.271 -0.677
C -1.567 0.404 -1.226
C 0.761 -0.470 -1.693
C 1.425 0.788 -2.059
C 1.937 1.842 -2.331
O 2.501 2.972 -2.713
H -2.174 -0.205 3.305
H -0.701 0.706 2.930
H -0.615 -1.006 3.367
H -2.162 -0.190 1.022
H 0.696 -2.325 1.614
H 1.764 -1.430 0.525
H 1.297 -0.733 2.061
H -2.297 -0.319 -1.602
H -2.069 1.032 -0.489
H -1.291 1.053 -2.057
H 0.323 -0.895 -2.600
H 1.501 -1.190 -1.353
H 2.717 3.492 -1.935

Transition state (Å), 1.90 eV above it:
C -0.492 1.105 2.391
N -0.922 0.126 1.399
C 0.062 -0.224 0.411
C 1.220 -1.026 0.971
C -0.380 -0.476 -0.901
C -1.669 0.123 -1.376
C 0.423 -1.184 -1.947
C 1.136 0.089 -2.273
C 1.584 0.995 -1.556
O 1.609 1.692 -0.514
H -1.339 1.347 3.029
H -0.105 2.030 1.949
H 0.284 0.680 3.023
H -1.776 0.436 0.963
H 0.876 -2.010 1.292
H 2.007 -1.142 0.229
H 1.659 -0.523 1.830
H -2.510 -0.490 -1.040
H -1.815 1.134 -0.994
H -1.692 0.167 -2.462
H -0.196 -1.577 -2.749
H 1.083 -1.961 -1.574
H 0.749 0.960 0.085

Product (Å), at -0.54 eV:
C -1.013 -0.047 2.668
N -1.062 -0.320 1.238
C 0.079 0.231 0.507
C 1.362 -0.415 1.002
C -0.166 0.059 -0.990
C -1.489 0.591 -1.495
C 0.414 -1.117 -1.724
C 0.987 0.241 -1.917
C 2.048 0.925 -2.168
O 2.978 1.578 -2.449
H -1.986 -0.261 3.104
H -0.749 0.994 2.899
H -0.285 -0.695 3.154
H -1.910 0.090 0.873
H 1.251 -1.499 1.033
H 2.201 -0.156 0.361
H 1.598 -0.072 2.008
H -2.323 -0.007 -1.126
H -1.633 1.627 -1.179
H -1.512 0.566 -2.582
H -0.159 -1.525 -2.547
H 1.006 -1.832 -1.169
H 0.159 1.318 0.682

Changing bonds at start, saddle and product (Å; atoms numbered as listed): O10–H23 0.96, 1.28, 4.22; C3–H23 5.74, 1.41, 1.10; C5–C8 2.48, 2.12, 1.49